Calculated reactions and barriers (gas phase, electronic energies; products apart)

C=C/C(=C(\F)C(C)=[CH2:2])[CH3:1] → C=CC(C(F)=C(C)[CH3:2])=[CH2:1] ([1,5] hydrogen shift): broken C1–H3; formed C2–H3; ΔE +9 ± 3 kJ/mol, activation energy 163 ± 3 kJ/mol

C=C(C)/[C:2](F)=C(\C)C=[CH2:1] → C=C(C)[C:2]1(F)C(C)=C[CH2:1]1 (ring closure (ring of 4)): formed C1–C2; ΔE +30 ± 3 kJ/mol, activation energy 206 ± 3 kJ/mol

CC(/C(F)=C(/C=[CH2:1])[CH3:2])=[CH2:3] → CC1=C(F)/C(=C/[CH3:1])[CH2:2][CH2:3]1 (rearrangement): broken C2–H4; formed C1–H4, C2–C3; ΔE -79 ± 3 kJ/mol, activation energy 305 ± 9 kJ/mol

C=C/[C:1]([CH3:2])=[C:3](\F)C(=C)C → C=C[C@H:1]1[CH2:2][C@@:3]1(F)C(=C)C (rearrangement): broken C2–H4; formed C1–H4, C2–C3; ΔE +57 ± 3 kJ/mol, activation energy 331 ± 9 kJ/mol

C=C/C(=C(\F)[C:2](=C)[CH3:3])[CH3:1] → C=CC(C(F)=[C:2]=C)=[CH2:1].[CH4:3] (loss of methane): broken C1–H4, C2–C3; formed C3–H4; ΔE +169 ± 3 kJ/mol, activation energy 404 ± 3 kJ/mol

CN[C:2]#CN/N=[CH:1]/C → CN[C:2]1=[C-][NH+]=N[CH:1]1C (ring closure (ring of 5)): formed C1–C2; ΔE -3 ± 2 kJ/mol, activation energy 116 ± 2 kJ/mol

CN[C:4]#C[NH:3]/[N:2]=[CH:1]/C → CN[CH:4]=C=[NH:3].C[C:1]#[N:2] (fragmentation): broken C1–H5, N2–N3; formed C4–H5; ΔE -112 ± 2 kJ/mol, activation energy 122 ± 3 kJ/mol

CNC#[C:4][NH:3]/[N:2]=[CH:1]/C → CN[C][CH:4]=[NH:3].C[C:1]#[N:2] (fragmentation): broken C1–H5, N2–N3; formed C4–H5; ΔE -50 ± 2 kJ/mol, activation energy 176 ± 2 kJ/mol

CNC#C[NH:2]/N=[CH:1]/C → CNC#C/[N:2]=N/[CH2:1]C ([1,3] hydrogen shift): broken N2–H3; formed C1–H3; ΔE +19 ± 2 kJ/mol, activation energy 291 ± 2 kJ/mol

C/C=N/NC#[C:1][NH:2]C → C/C=N/N[C]/[CH:1]=[N:2]\C ([1,2] hydrogen shift): broken N2–H3; formed C1–H3; ΔE +37 ± 2 kJ/mol, activation energy 296 ± 2 kJ/mol